Substituent effects on [R]C(N)(O)COC(C)=O (loss of ammonia), calculated (electronic energies, gas phase; products apart; lowest routes found; from a machine-learned potential, ±0.03 eV)

R = fluoro: CC(=O)OCC(N)(O)F → CC(=O)OCC(=O)F.N

R,barrier / eV,reaction energy / eV
fluoro,1.56,0.29
H,1.69,0.61
oxiranyl,1.81,0.50
methylsulfonyl,1.68,0.79
carbamoyl,1.57,0.56